Calculated reaction path (gas phase, no zero-point energy; machine-learned potential, ±3 kJ/mol)

CN1[C@@H](CO)CO[C@]1(C)N → CNC(CO)COC(C)=N

24
reactant, positions in Å
C 0.295 0.115 -1.797
N -0.380 0.416 -0.553
C -1.262 -0.582 0.034
C -0.727 -2.006 0.109
O -0.750 -2.566 -1.200
C -1.411 0.015 1.423
O -0.093 0.450 1.715
C 0.414 1.025 0.518
C 1.903 0.714 0.511
N 0.151 2.450 0.498
H 1.057 -0.667 -1.719
H 0.768 1.022 -2.175
H -0.442 -0.213 -2.526
H -2.208 -0.603 -0.511
H -1.371 -2.584 0.778
H 0.285 -2.003 0.521
H -0.405 -3.458 -1.153
H -2.103 0.860 1.409
H -1.706 -0.699 2.188
H 2.351 1.160 1.399
H 2.076 -0.360 0.541
H 2.383 1.132 -0.370
H 0.953 3.000 0.771
H -0.174 2.735 -0.413

24
transition state, 191 kJ/mol above the reactant
C 0.443 0.005 -1.753
N -0.296 0.437 -0.571
C -1.269 -0.484 0.051
C -0.843 -1.939 0.047
O -1.016 -2.462 -1.263
C -1.300 0.078 1.474
O 0.057 0.359 1.738
C 0.537 1.095 0.589
C 2.031 0.872 0.566
N 0.017 2.369 0.372
H 1.110 -0.824 -1.528
H 1.022 0.856 -2.104
H -0.256 -0.307 -2.522
H -2.225 -0.392 -0.463
H -1.476 -2.474 0.758
H 0.194 -2.026 0.381
H -0.788 -3.392 -1.252
H -1.899 0.989 1.513
H -1.657 -0.640 2.207
H 2.445 1.358 1.448
H 2.285 -0.185 0.613
H 2.475 1.325 -0.317
H 0.622 3.134 0.634
H -0.611 1.599 -0.621

24
product, 4 kJ/mol relative to the reactant
C -0.734 -0.277 -2.641
N -0.284 0.015 -1.286
C -1.030 -0.679 -0.246
C -0.452 -2.053 0.039
O -0.688 -2.892 -1.086
C -1.056 0.145 1.030
O 0.261 0.338 1.564
C 0.886 1.499 1.287
C 2.259 1.492 1.882
N 0.331 2.419 0.609
H -0.499 -1.305 -2.898
H -0.215 0.384 -3.333
H -1.816 -0.134 -2.772
H -2.084 -0.823 -0.534
H -0.941 -2.469 0.928
H 0.616 -1.953 0.235
H -0.246 -3.728 -0.934
H -1.520 1.113 0.854
H -1.605 -0.388 1.804
H 2.205 1.260 2.944
H 2.850 0.714 1.402
H 2.748 2.451 1.741
H 0.958 3.210 0.527
H -0.343 1.011 -1.117

Changing bonds at start, saddle and product (Å; atoms numbered as listed): N2–C8 1.46, 1.57, 3.19; N10–H24 1.01, 1.40, 2.33; N2–H24 2.33, 1.20, 1.01


C/N=C(\C)NN(C)C → C.CN=C=NN(C)C (loss of methane)

21
reactant, positions in Å
C -0.087 2.665 -1.059
N -0.409 1.373 -0.478
C 0.563 0.679 -0.043
C 2.020 1.054 -0.116
N 0.349 -0.524 0.622
N -0.951 -1.055 0.644
C -1.013 -2.026 1.717
C -1.299 -1.646 -0.638
H -1.012 3.197 -1.264
H 0.453 2.562 -2.005
H 0.519 3.290 -0.396
H 2.660 0.248 0.239
H 2.208 1.930 0.503
H 2.298 1.305 -1.137
H 1.069 -1.219 0.429
H -0.299 -2.852 1.574
H -0.795 -1.532 2.660
H -2.016 -2.445 1.753
H -0.617 -2.467 -0.908
H -1.263 -0.872 -1.399
H -2.312 -2.037 -0.582

21
transition state, 374 kJ/mol above the reactant
C -0.009 2.837 -1.075
N -0.306 1.441 -0.859
C 0.255 0.659 -0.100
C 2.269 0.673 -0.014
N 0.163 -0.485 0.560
N -1.127 -1.072 0.633
C -1.111 -2.035 1.719
C -1.470 -1.694 -0.639
H -0.928 3.413 -0.998
H 0.392 2.976 -2.078
H 0.707 3.224 -0.350
H 3.030 0.091 0.522
H 2.283 1.662 0.441
H 2.531 0.731 -1.065
H 1.443 -0.414 0.297
H -0.386 -2.842 1.545
H -0.857 -1.525 2.644
H -2.105 -2.469 1.812
H -0.761 -2.486 -0.911
H -1.478 -0.933 -1.416
H -2.467 -2.124 -0.558

21
product, 78 kJ/mol relative to the reactant
C 0.243 2.206 -1.639
N 0.166 0.748 -1.649
C -0.074 0.102 -0.639
C 3.092 1.124 0.491
N -0.160 -0.637 0.341
N -1.408 -1.055 0.864
C -1.175 -2.306 1.571
C -2.407 -1.208 -0.179
H -0.563 2.604 -2.252
H 1.187 2.504 -2.086
H 0.173 2.622 -0.633
H 4.086 0.847 0.829
H 2.888 2.152 0.778
H 3.039 1.031 -0.590
H 2.354 0.466 0.943
H -0.863 -3.110 0.896
H -0.400 -2.148 2.315
H -2.098 -2.592 2.070
H -2.089 -1.923 -0.950
H -2.594 -0.245 -0.649
H -3.329 -1.556 0.278

Changing bonds at start, saddle and product (Å; atoms numbered as listed): C3–C4 1.51, 2.02, 3.51; N5–H15 1.02, 1.31, 2.81; C4–H15 2.52, 1.40, 1.09